Computed reactions and barriers (gas phase, electronic energies; reactants and products apart; machine-learned potential)

reactant: N=C[C@@H]1C[C@@:1]1([SH:2])[Cl:3]
product: N=CC1C[C:1]1=[S:2].[ClH:3]
bonds: broken C1-Cl3, S2-H4; formed Cl3-H4
barrier: 54 ± 1 kcal/mol
reaction energy: 21 ± 1 kcal/mol

reactant: N=C[C@@H:1]1C[C@:2]1(Cl)[SH:3]
product: N=C[CH2:1]C[C:2](Cl)=[S:3]
bonds: broken C1-C2, S3-H4; formed C1-H4
barrier: 61 ± 1 kcal/mol
reaction energy: -15 ± 1 kcal/mol

reactant: N=C[C@@H]1[CH2:1][C@:2]1(Cl)[SH:3]
product: N=CC([CH3:1])[C:2](Cl)=[S:3]
bonds: broken C1-C2, S3-H4; formed C1-H4
barrier: 61 ± 2 kcal/mol
reaction energy: -14 ± 1 kcal/mol

---

reactant: C1=C2[N:2]([F:1])S[S:3][P:4]12.C[N:5](S)[CH2:6][OH:7]
product: C[N:5](S)[P:4]1=CC=1[N:2]=S=[S:3].[CH2:6]=[O:7].[FH:1]
bonds: broken F1-N2, S3-P4, N5-C6, O7-H8; formed F1-H8, P4-N5
barrier: -4 ± 1 kcal/mol
reaction energy: -27 ± 1 kcal/mol

reactant: CN(S)C[OH:3].FN1SSP2[CH:1]=[C:2]12
product: CN(S)C[O:3][C:2]12N(F)SSP1[CH2:1]2
bonds: broken O3-H4; formed C1-H4, C2-O3
barrier: 37 ± 1 kcal/mol
reaction energy: -40 ± 1 kcal/mol